Loss of methanol, calculated (electronic energies, gas phase; closed-shell steps only; from a machine-learned potential, ±2 kJ/mol)

barrier in kJ/mol
- C=C(SCl)C(O)(F)OC → C=C(SCl)C(=O)F.CO: 175
- COC(=S)CS → CO.S=C1CS1: 223
- COP1CCC=C1CO → CO.OCC1=CCC=P1: 256
- COC(=S)CC(=O)O → CO.O=C1CC(=S)O1: 267
- C/C=C(/CCBr)OC → CC=C=CCBr.CO: 321
- CCCC(=S)OC → CCC=C=S.CO: 323
- COC(=S)CCC#N → CO.N#CCC=C=S: 325
- COCCOC(=S)C[SiH3] → C=COC(=S)C[SiH3].CO: 325
- COC(=S)CN → CO.S=C1CN1: 326
- COC(=S)Cc1ccncc1 → CO.S=C=Cc1ccncc1: 333
- COC(=S)CCCl → CO.S=C=CCCl: 339
- C=CCCC(=S)OC → C=CCC=C=S.CO: 340
- COC(=S)CC(C)C → CC(C)C=C=S.CO: 366
- COCC(=S)OC → CO.S=C1COC1: 388
- COC(=S)CC(C)(C)C → CC1(C)CC(=S)C1.CO: 398